Easiest reactions found, calculated (gas phase, electronic energies; reactants and products apart; closed-shell steps only)

**COC(C)N=C=O**

| product | barrier (kcal/mol) | reaction energy (kcal/mol) |
|---|---|---|
| C=COC.N#CO | 49 ± 1 | 45 ± 1 |
| C=COC.N=C=O | 55 ± 1 | 20 ± 1 |
| C/C=N/C=O.C=O | 58 ± 1 | 30 ± 1 |
| CO/C(C)=N/C=O | 62 ± 1 | 3 ± 1 |
| C=CN=C=O.CO | 74 ± 1 | 22 ± 1 |
| CC1N=C(O)CO1 | 82 ± 1 | -2 ± 1 |

**C=C=C(C=N)C(=C)NC=C**

| product | barrier (kcal/mol) | reaction energy (kcal/mol) |
|---|---|---|
| C=C1CC=[NH+]C(=C)/C1=C\[NH-] | 25 ± 1 | -2 ± 2 |
| C=C1CC=[NH+]C(=C)/C1=C/[NH-] | 42 ± 2 | 1 ± 2 |

**C/C=N/CC=N.N#CSCN**

| product | barrier (kcal/mol) | reaction energy (kcal/mol) |
|---|---|---|
| CC(/N=C/C=N)/N=C/SCN | 37 ± 1 | -7 ± 1 |
| C/C=N/C/C=N\C(=N)SCN | 62 ± 1 | -9 ± 1 |

**C=C(F)C[C@@H]1CO[C@H]1C**

| product | barrier (kcal/mol) | reaction energy (kcal/mol) |
|---|---|---|
| C=CCC(=C)F.CC=O | 65 ± 1 | 6 ± 1 |
| C=C(F)C/C=C/C.C=O | 66 ± 1 | 12 ± 1 |
| C=C(F)/C=C/COCC | 68 ± 2 | -1 ± 1 |
| C#CC[C@@H]1CO[C@H]1C.F | 75 ± 1 | 27 ± 1 |
| C=C(F)C/C(=C\C)CO | 86 ± 1 | -6 ± 1 |
| C=C(F)C[C-]1C[OH+]C1C | 86 ± 1 | 83 ± 1 |

**CCC1(O)CCBON1NO**

| product | barrier (kcal/mol) | reaction energy (kcal/mol) |
|---|---|---|
| CCC(O)(CCBO)[N+](=N)[O-] | 14 ± 1 | -35 ± 1 |

**N[C@@H]1NP(F)[C@]1(N)Cl**

| product | barrier (kcal/mol) | reaction energy (kcal/mol) |
|---|---|---|
| N/C=C(/N)Cl.N=PF | 36 ± 1 | 23 ± 1 |
| N=CNP(F)C(N)Cl | 90 ± 1 | -2 ± 1 |